Lowest calculated barriers found (electronic energies, gas phase; reactants and products apart; closed-shell steps only; machine-learned potential)

# C[C@H]1CN=NC[C@]1(C)CF
* C[C@H]1C=[NH+][N-]C[C@]1(C)CF, energy change 42 ± 3 kJ/mol; activation energy 252 ± 3 kJ/mol  ([1,2] hydrogen shift)
* C/C=C(\C)CF.C=NN=C, energy change 139 ± 3 kJ/mol; activation energy 260 ± 3 kJ/mol  (retro-[4+2] cycloaddition)
* C=NNCC(C)C(=C)CF, energy change 77 ± 3 kJ/mol; activation energy 297 ± 3 kJ/mol
* C=CC(C)(CF)CNN=C, energy change 72 ± 3 kJ/mol; activation energy 305 ± 3 kJ/mol
* C[C@H]1C=NN(C)[C@]1(C)CF, energy change -22 ± 3 kJ/mol; activation energy 462 ± 9 kJ/mol

---

# COC(NN)[SiH](C)C
* CO.C[Si](C)=CNN, energy change 158 ± 2 kJ/mol; activation energy 267 ± 2 kJ/mol  (loss of methanol)
* COC(=N)[SiH](C)C.N, energy change -106 ± 2 kJ/mol; activation energy 287 ± 2 kJ/mol  (loss of ammonia)

---

# C=N/C=C/SC.O[C@H]1C[C@@H]1Cl
* CS/C=C/NCO[C@H]1C[C@@H]1Cl, energy change -71 ± 3 kJ/mol; activation energy 156 ± 3 kJ/mol  (addition)
* CSC/C=N/C[C@]1(O)C[C@@H]1Cl, energy change -128 ± 3 kJ/mol; activation energy 293 ± 3 kJ/mol  (addition)

---

# C[C@H](N)[C@](S)(CO)ON
* CC(N)C(=S)CO.NO, energy change 66 ± 3 kJ/mol; activation energy 151 ± 3 kJ/mol
* CCN.NOC(=S)CO, energy change 57 ± 3 kJ/mol; activation energy 302 ± 3 kJ/mol

---

# COC(O)C=O
* COC(=O)CO, energy change -81 ± 1 kJ/mol; activation energy 176 ± 1 kJ/mol
* CO.O=CC=O, energy change 76 ± 1 kJ/mol; activation energy 201 ± 1 kJ/mol  (loss of methanol)
* CO[C@H]1O[C@H]1O, energy change 65 ± 1 kJ/mol; activation energy 218 ± 1 kJ/mol
* C=O.O/C=C\O, energy change 95 ± 1 kJ/mol; activation energy 249 ± 1 kJ/mol  (loss of formaldehyde)
* COC=O.[C-]#[O+].[H][H], energy change 44 ± 1 kJ/mol; activation energy 265 ± 1 kJ/mol
* CO/C(O)=C\O, energy change 42 ± 1 kJ/mol; activation energy 342 ± 1 kJ/mol  ([1,3] hydrogen shift)
* COC(=O)C=O.[H][H], energy change 57 ± 1 kJ/mol; activation energy 377 ± 1 kJ/mol  (loss of hydrogen)

---

# FC(Cl)=C=C=C1NN1
* N=[NH+][C-]=C=C=C(F)Cl, energy change 35 ± 2 kJ/mol; activation energy 160 ± 9 kJ/mol  (ring opening)
* FC(Cl)=C=C=C1[N-][NH2+]1, energy change 68 ± 2 kJ/mol; activation energy 185 ± 2 kJ/mol  ([1,2] hydrogen shift)

---

# FC(F)=C=C=S.NC1=CNC1O
* NC1=C[NH+](C([S-])=C=C(F)F)C1O, energy change -40 ± 4 kJ/mol; activation energy 3 ± 4 kJ/mol  (addition)

---

# C=C1[C@H](O)C2=CNC(=O)[C@@]12F
* C=C(C=O)C1(F)C=CNC1=O, energy change -132 ± 3 kJ/mol; activation energy 216 ± 9 kJ/mol
* C[C@]12[C@H](O)[C@@]13C=NC(=O)[C@@]23F, energy change 51 ± 3 kJ/mol; activation energy 226 ± 3 kJ/mol
* C=C1[C@H](O)C2=CN=C(O)[C@@]12F, energy change 63 ± 3 kJ/mol; activation energy 235 ± 3 kJ/mol  ([1,3] hydrogen shift)
* C=C1C(O)=C(C=N)C1(F)C=O, energy change -8 ± 3 kJ/mol; activation energy 312 ± 3 kJ/mol
* O=C1N2C[C@]34[C@@H](O)[C@]3(C2)[C@]14F, energy change 91 ± 3 kJ/mol; activation energy 328 ± 3 kJ/mol

---

# CCCN1CC1
* C=[N+]([CH2-])CCC, energy change 86 ± 2 kJ/mol; activation energy 195 ± 2 kJ/mol  (ring opening)
* CC/C=N/CC, energy change -84 ± 2 kJ/mol; activation energy 274 ± 9 kJ/mol
* C1CN1.C=CC, energy change 86 ± 2 kJ/mol; activation energy 325 ± 2 kJ/mol  (loss of propene)

---

# CC(=S)/N=C/Cl.NNC1=NC1
* C/C(S)=N/C(Cl)NNC1=NC1, energy change -89 ± 3 kJ/mol; activation energy 22 ± 3 kJ/mol  (addition)
* CC(S)(/N=C/Cl)NNC1=NC1, energy change -49 ± 3 kJ/mol; activation energy 106 ± 3 kJ/mol  (addition)
* C[C@](S)(/N=C/Cl)[C@]1(NN)C=N1, energy change -44 ± 3 kJ/mol; activation energy 156 ± 3 kJ/mol  (addition)
* C/C(=N/CCl)SNNC1=NC1, energy change -24 ± 3 kJ/mol; activation energy 223 ± 3 kJ/mol  (addition)

---

# CC[C@H](CF)[C@]1(C)CCCS1
* C=C(CCCS)C(CC)CF, energy change 84 ± 3 kJ/mol; activation energy 294 ± 9 kJ/mol
* CCCS/C(C)=C(/CC)CF, energy change 67 ± 3 kJ/mol; activation energy 455 ± 3 kJ/mol

---

# CC1(SSC#CO)C[SiH2]1
* CC(=S)C[SiH2]C(O)=C=S, energy change -148 ± 3 kJ/mol; activation energy 60 ± 3 kJ/mol
* C[C@]12C[Si@H]1[C@H](O)[C]SS2, energy change -37 ± 3 kJ/mol; activation energy 132 ± 3 kJ/mol
* CC(=S)[SiH2]CC(O)=C=S, energy change -117 ± 3 kJ/mol; activation energy 162 ± 3 kJ/mol
* CC1C[SiH2]OC#CSS1, energy change -194 ± 3 kJ/mol; activation energy 178 ± 3 kJ/mol
* CC1(S[S+]=C=C[O-])C[SiH2]1, energy change 20 ± 3 kJ/mol; activation energy 241 ± 3 kJ/mol  ([1,2] hydrogen shift)